Calculated start, saddle point and product (gas phase, electronic energies; from a machine-learned potential, ±0.02 eV)

CC(=O)N(C)CN → C/N=C(\C)O.C=N

Reactant (Å):
C -0.453 -2.184 -0.173
C -0.855 -0.731 -0.068
O -2.006 -0.410 0.205
N 0.096 0.215 -0.286
C 1.498 -0.052 -0.517
C -0.328 1.613 -0.209
N -0.599 2.122 1.112
H -1.357 -2.777 -0.092
H 0.040 -2.399 -1.119
H 0.225 -2.459 0.633
H 1.787 0.199 -1.539
H 2.110 0.539 0.166
H 1.725 -1.098 -0.344
H -1.234 1.720 -0.801
H 0.463 2.206 -0.667
H -1.355 1.585 1.516
H 0.207 2.031 1.713

Transition state (Å), 1.77 eV above it:
C -0.429 -2.155 0.089
C -0.628 -0.665 0.108
O -1.732 -0.271 0.680
N 0.204 0.192 -0.384
C 1.476 -0.173 -0.956
C -0.239 2.029 0.009
N -0.994 2.055 1.094
H -1.367 -2.627 0.362
H -0.118 -2.509 -0.891
H 0.332 -2.444 0.814
H 1.544 0.205 -1.976
H 2.283 0.283 -0.379
H 1.645 -1.249 -0.977
H -0.749 2.143 -0.940
H 0.786 2.394 0.014
H -1.622 0.802 0.928
H -0.427 2.111 1.933

Product (Å), at 0.99 eV:
C -0.583 -2.365 -0.053
C -0.402 -0.883 0.116
O -1.240 -0.396 1.042
N 0.417 -0.113 -0.480
C 1.335 -0.665 -1.454
C 0.004 2.913 0.629
N -0.848 2.360 1.394
H -1.573 -2.643 0.297
H -0.467 -2.672 -1.087
H 0.153 -2.901 0.547
H 1.069 -0.313 -2.451
H 2.338 -0.298 -1.242
H 1.380 -1.757 -1.477
H 0.532 2.276 -0.072
H 0.220 3.979 0.650
H -1.077 0.570 1.157
H -1.295 3.029 2.016

Changing bonds at start, saddle and product (Å; atoms numbered as listed): N4–C6 1.46, 1.93, 3.25; N7–H16 1.01, 1.41, 1.82; O3–H16 2.47, 1.11, 0.99